Loss of acetone, calculated barrier (electronic energies, gas phase; closed-shell steps only)

(barrier; kJ/mol)
- CC(C)(O)C(O)N=O → CC(C)=O.O/C=N/O: 120 ± 2
- CN/C(C)=C\OC(C)(C)O → CC(C)=O.CNC(C)C=O: 160 ± 3
- CN/C(C)=C\OC(C)(C)O → CC(C)=O.CN/C(C)=C\O: 183 ± 3
- CC=C=COC(C)C → C#CCC.CC(C)=O: 209 ± 1
- CC(C)SCC(C)(C)O → CC(C)=O.CSC(C)C: 362 ± 3
- C=C(C)/C(=C(/N)Cl)C(C)(C)O → CC(C)=C=C(N)Cl.CC(C)=O: 224 ± 3